Isomers by computed energy, kJ/mol (electronic energies, gas phase; best shapes found; ±3 kJ/mol)

isomer,energy
NCC(=O)/C(Cl)=N\O,0
O/N=C(/Cl)C1(O)CN1,70
C=[NH+][C-](O)/C(Cl)=N\O,104

isomer,energy
O=C1CC2C=CCN(C1)C2,0
CC(=O)CC1C=CC=NC1,8
C[C@@H]1CN2C=CC=C[C@H]2O1,33
CC(=O)CN1C=CC=CC1,40
C=C/C=C\C=N\CC(C)=O,82
C=C([O-])C[N+]1=CC=CCC1,196

isomer,energy
C=C[Si](C)(C)C,0
C[Si]1(C)CCC1,16
CCC=[Si](C)C,123
C=[Si](C)CCC,128

isomer,energy
C/C(=C/Cl)CCO[SiH](C)S,0
C[Si@@H](S)[C@@]1(C)CCO[C@@H]1Cl,62
C=C[C@@](C)([C@H](O)Cl)[Si@@H](C)S,109
C[C@@H]1CCO[C@@H]1[Cl+][Si@@H](C)[S-],114